[R]C=O with furan ([4+2] cycloaddition): computed barriers for 6 substituents R (electronic energies, gas phase; relative to separate molecules; lowest routes found)

R = vinyl: C=CC=O.c1ccoc1 → C=C[C@@H]1O[C@H]2C=C[C@@H]1O2

barrier, eV
O=C[SiH3].c1ccoc1 → [SiH3][C@@H]1O[C@H]2C=C[C@@H]1O2: 0.82 ± 0.02
O=CC(=O)O.c1ccoc1 → O=C(O)[C@@H]1O[C@H]2C=C[C@@H]1O2: 0.86 ± 0.02
O=Cc1ccncc1.c1ccoc1 → C1=C[C@@H]2O[C@H]1O[C@H]2c1ccncc1: 1.05 ± 0.04
C=CC=O.c1ccoc1 → C=C[C@@H]1O[C@H]2C=C[C@@H]1O2: 1.19 ± 0.02
Cc1ccc(C=O)cc1.c1ccoc1 → Cc1ccc([C@@H]2O[C@H]3C=C[C@@H]2O3)cc1: 1.21 ± 0.02
C=C(C)C=O.c1ccoc1 → C=C(C)[C@@H]1O[C@H]2C=C[C@@H]1O2: 1.25 ± 0.02